Calculated reactions, lowest barriers found (electronic energies, gas phase; products apart, ions in contact; closed-shell steps only; machine-learned potential)

Start: CC(O)(O)CS(C)(=O)=[OH+]

| product | reaction energy (kJ/mol) | barrier (kJ/mol) |
|---|---|---|
| CC(=[OH+])CS(C)(=O)=O.O | -3 ± 3 | 130 ± 3 |

Start: C=C=C(OC#N)C1CCO1

| product | reaction energy (kJ/mol) | barrier (kJ/mol) |
|---|---|---|
| C=C=C=C1CCO1.N=C=O | -44 ± 3 | 173 ± 3 |
| C=C/C(=C\CC=O)OC#N | -165 ± 3 | 219 ± 3 |
| C=C.C=C=C(C=O)OC#N | 28 ± 3 | 258 ± 3 |

Start: FC1NNCS1

| product | reaction energy (kJ/mol) | barrier (kJ/mol) |
|---|---|---|
| C1=NNCS1.F | 17 ± 2 | 160 ± 2 |
| C=NNC(F)S | 52 ± 2 | 202 ± 2 |
| F/C=N\NCS | 32 ± 2 | 242 ± 2 |
| F/C=N/NCS | 49 ± 2 | 243 ± 2 |
| FCNNC=S | 10 ± 2 | 252 ± 2 |
| F/C=[NH+]/[N-]CS | 167 ± 2 | 303 ± 2 |

Start: CCC1CCCCP1C[SiH3]

| product | reaction energy (kJ/mol) | barrier (kJ/mol) |
|---|---|---|
| CC/C=C/CCCPC[SiH3] | 102 ± 3 | 318 ± 3 |
| CCCCCCC/P=C/[SiH3] | 103 ± 3 | 367 ± 3 |
| CCC1CCCCP1[SiH2]C | -34 ± 3 | 427 ± 9 |
| C=C.[SiH3]CP1CCCCC1 | 116 ± 3 | 471 ± 3 |